Computed reactions, easiest found (electronic energies, gas phase; reactants and products apart; closed-shell steps only)

{
 "reactant": "CC1(N)C=C/C(=C/Cl)CO1",
 "reactions_kcal_mol": [
  {
   "product": "CC(=N)/C=C\\C(=C\\Cl)CO",
   "barrier": 56.8,
   "reaction_energy": 13.0,
   "error": 0.7
  },
  {
   "product": "C=C(N)/C=C\\C(=C\\Cl)CO",
   "barrier": 60.4,
   "reaction_energy": 16.5,
   "error": 0.8
  },
  {
   "product": "C=C(/C=C\\C(C)=O)C(N)Cl",
   "barrier": 61.6,
   "reaction_energy": 2.5,
   "error": 0.7
  },
  {
   "product": "C[C@@]12N[C@@H]1C=C(CCl)CO2",
   "barrier": 82.7,
   "reaction_energy": 16.0,
   "error": 2.1
  },
  {
   "product": "C[C@@]12C=C[C@@](CCl)(CO1)N2",
   "barrier": 99.2,
   "reaction_energy": 4.8,
   "error": 0.8
  }
 ]
}


{
 "reactant": "C=CC1(C)CCC1=O",
 "reactions_kcal_mol": [
  {
   "product": "C=C.C=CC(C)=C=O",
   "barrier": 52.4,
   "reaction_energy": 25.7,
   "error": 0.3,
   "type": "retro-[2+2] cycloaddition"
  },
  {
   "product": "C=C=O.C=CC(=C)C",
   "barrier": 54.5,
   "reaction_energy": 20.6,
   "error": 0.3,
   "type": "retro-[2+2] cycloaddition"
  },
  {
   "product": "C=CC(=O)/C(C)=C\\C",
   "barrier": 59.1,
   "reaction_energy": -3.3,
   "error": 2.0
  },
  {
   "product": "C/C=C(/C)CC=C=O",
   "barrier": 60.9,
   "reaction_energy": 1.1,
   "error": 0.5
  },
  {
   "product": "C[C@@]12C[C@@H]1CCC2=O",
   "barrier": 64.0,
   "reaction_energy": -17.9,
   "error": 2.0
  },
  {
   "product": "C=CC(=C)CCC=O",
   "barrier": 73.2,
   "reaction_energy": 0.4,
   "error": 0.4
  }
 ]
}


{
 "reactant": "CS/C(S)=C/Cl",
 "reactions_kcal_mol": [
  {
   "product": "C[SH+]/C([S-])=C/Cl",
   "barrier": 39.1,
   "reaction_energy": 32.8,
   "error": 0.4,
   "type": "[1,3] hydrogen shift"
  },
  {
   "product": "CC(Cl)C(=S)S",
   "barrier": 72.8,
   "reaction_energy": -9.3,
   "error": 2.0,
   "type": "[1,3] shift of a group"
  }
 ]
}


{
 "reactant": "[BH2-]1[O+]=C1C1CN1",
 "reactions_kcal_mol": [
  {
   "product": "[O+]#C[BH2-]C1CN1",
   "barrier": 12.0,
   "reaction_energy": -21.0,
   "error": 0.4
  },
  {
   "product": "B1O[C@@H]1[C@H]1CN1",
   "barrier": 39.4,
   "reaction_energy": -19.1,
   "error": 0.4,
   "type": "[1,2] hydrogen shift"
  }
 ]
}


{
 "reactant": "CN=C=CC=O.S=NN1CCS1",
 "reactions_kcal_mol": [
  {
   "product": "C/N=C(\\C=C/O)C1CN(N=S)S1",
   "barrier": 43.1,
   "reaction_energy": -20.6,
   "error": 0.9,
   "type": "addition"
  }
 ]
}


{
 "reactant": "C=C(F)C(C)CC",
 "reactions_kcal_mol": [
  {
   "product": "C/C=C(/C)F.C=C",
   "barrier": 59.3,
   "reaction_energy": 24.4,
   "error": 0.5,
   "type": "loss of ethylene"
  },
  {
   "product": "C/C=C(\\C)F.C=C",
   "barrier": 60.7,
   "reaction_energy": 25.7,
   "error": 0.5,
   "type": "loss of ethylene"
  },
  {
   "product": "C#CC(C)CC.F",
   "barrier": 73.9,
   "reaction_energy": 27.2,
   "error": 0.5,
   "type": "loss of hydrogen fluoride"
  },
  {
   "product": "C=C=C(C)CC.F",
   "barrier": 75.0,
   "reaction_energy": 25.1,
   "error": 0.5,
   "type": "loss of hydrogen fluoride"
  },
  {
   "product": "CC[C@@]1(C)C[C@@H]1F",
   "barrier": 79.3,
   "reaction_energy": 10.6,
   "error": 2.1
  },
  {
   "product": "CC[C@@H]1C[C@@]1(C)F",
   "barrier": 86.4,
   "reaction_energy": 8.1,
   "error": 2.1
  }
 ]
}